BrCCc1ccccc1 with 5 partners: lowest calculated barriers found (electronic energies, gas phase; relative to separate molecules; ±3 kJ/mol)

phosphaethene: CPC1C=CC=C/C1=C\CBr, barrier 112 kJ/mol, ΔE -6 kJ/mol
methylborane: CBC1C=CCC(CCBr)=C1, barrier 167 kJ/mol, ΔE 4 kJ/mol
furan: BrCCC1=C[C@@H]2C=C[C@H]1[C@H]1C=CO[C@@H]21, barrier 174 kJ/mol, ΔE 60 kJ/mol
hydrogen cyanide: BrCC[C@]12C=C[C@H](C=C1)C=N2, barrier 186 kJ/mol, ΔE 95 kJ/mol
hydroxyborane: OBC1C=CCC(CCBr)=C1, barrier 186 kJ/mol, ΔE -5 kJ/mol